Easiest reactions found, calculated (gas phase, no zero-point energy; products apart; ±0.4 kcal/mol)

From O=C(O)CC(C(=O)O)C(=O)O
→ O=C(O)CC=C(O)O.O=C=O: barrier 39.7 kcal/mol; reaction energy 12.9 kcal/mol  (loss of carbon dioxide)
→ O=C1CC(C(=O)O)C(O)(O)O1: barrier 49.2 kcal/mol; reaction energy 6.7 kcal/mol
→ O.O=C1CC(C(=O)O)C(=O)O1: barrier 52.5 kcal/mol; reaction energy 14.0 kcal/mol  (loss of water)
→ O=C(O)CC(C(=O)O)=C(O)O: barrier 66.8 kcal/mol; reaction energy 5.5 kcal/mol  ([1,3] hydrogen shift)
→ O.O=C=C(CC(=O)O)C(=O)O: barrier 68.8 kcal/mol; reaction energy 30.0 kcal/mol  (loss of water)
→ CC(C(=O)O)C(=O)O.O=C=O: barrier 77.5 kcal/mol; reaction energy -6.1 kcal/mol  (loss of carbon dioxide)

From N#CC(C(=O)O)C(=O)O
→ N#CC=C(O)O.O=C=O: barrier 26.4 kcal/mol; reaction energy 1.8 kcal/mol  (loss of carbon dioxide)
→ N=C=CC(=O)O.O=C=O: barrier 42.6 kcal/mol; reaction energy 5.8 kcal/mol  (loss of carbon dioxide)
→ N=C=C(C(=O)O)C(=O)O: barrier 77.0 kcal/mol; reaction energy 12.9 kcal/mol

From O=C(O)C(C(=O)O)C(=O)O
→ O=C(O)C=C(O)O.O=C=O: barrier 27.7 kcal/mol; reaction energy -4.8 kcal/mol  (loss of carbon dioxide)
→ O.O=C=CC(=O)O.O=C=O: barrier 47.4 kcal/mol; reaction energy 19.1 kcal/mol
→ O=C(O)C(C(=O)O)=C(O)O: barrier 57.5 kcal/mol; reaction energy -2.0 kcal/mol  ([1,3] hydrogen shift)
→ O=C(O)/C=C(/O)OC(=O)O: barrier 64.8 kcal/mol; reaction energy 17.5 kcal/mol  ([1,3] shift of a group)